Easiest reactions found, calculated (gas phase, electronic energies; products apart)

Reactant: NC(S)C1=CC=CC1
Product: NC(S)C1=CCC=C1
Barrier: 1.27 ± 0.02 eV
Reaction energy: -0.01 ± 0.02 eV

Reactant: NC(S)C1=CC=CC1
Product: [NH3+]C([S-])C1=CC=CC1
Barrier: 1.40 ± 0.02 eV
Reaction energy: +0.95 ± 0.02 eV

Reactant: NC(S)C1=CC=CC1
Product: NC(S)C1C=CC=C1
Barrier: 1.41 ± 0.02 eV
Reaction energy: +0.11 ± 0.02 eV

Reactant: NC(S)C1=CC=CC1
Product: N=CC1=CC=CC1.S
Barrier: 1.46 ± 0.03 eV
Reaction energy: +0.52 ± 0.02 eV

Reactant: NC(S)C1=CC=CC1
Product: N[C@@H]1S[C@@]12C=CCC2
Barrier: 1.88 ± 0.03 eV
Reaction energy: -0.10 ± 0.02 eV

Reactant: NC(S)C1=CC=CC1
Product: N/C=C1\C=CC(S)C1
Barrier: 1.97 ± 0.03 eV
Reaction energy: -0.08 ± 0.02 eV

* * *

Reactant: CC(=C=C(O)C#N)C=O
Product: CC1=C(C(=O)C#N)C1O
Barrier: 1.60 ± 0.03 eV
Reaction energy: +0.73 ± 0.03 eV

Reactant: CC(=C=C(O)C#N)C=O
Product: C/C(C=O)=C/C(=O)C#N
Barrier: 2.23 ± 0.03 eV
Reaction energy: -0.82 ± 0.03 eV

Reactant: CC(=C=C(O)C#N)C=O
Product: C/C(C=O)=C\C(=O)C#N
Barrier: 2.41 ± 0.03 eV
Reaction energy: -0.91 ± 0.03 eV

Reactant: CC(=C=C(O)C#N)C=O
Product: C=C(C=O)/C=C(/O)C#N
Barrier: 2.99 ± 0.03 eV
Reaction energy: -0.69 ± 0.03 eV

Reactant: CC(=C=C(O)C#N)C=O
Product: C#N.C=C(C#CO)C=O
Barrier: 3.00 ± 0.03 eV
Reaction energy: +1.46 ± 0.03 eV

Reactant: CC(=C=C(O)C#N)C=O
Product: N#C/C(O)=C1\CC1C=O
Barrier: 3.23 ± 0.09 eV
Reaction energy: +0.20 ± 0.03 eV

Reactant: CC(=C=C(O)C#N)C=O
Product: CC(=C=C=O)C=O.[C-]#[NH+]
Barrier: 3.33 ± 0.03 eV
Reaction energy: +1.37 ± 0.03 eV

Reactant: CC(=C=C(O)C#N)C=O
Product: CC(=C=C([O-])C#[NH+])C=O
Barrier: 3.51 ± 0.03 eV
Reaction energy: +2.02 ± 0.03 eV